Calculated reactions, lowest barriers found (gas phase, electronic energies; relative to separate molecules; products apart, ions in contact; closed-shell steps only; from a machine-learned potential)

product, barrier, reaction energy (kJ/mol)

C1=CCCNN=1.O=C1C(F)=C1S
C1=C[N-]NCC1.O=C=C(F)C#[S+]	29 ± 4	-109 ± 9
[O-]C1=C(S)C2=CCCN[N+]2=C1F	43 ± 4	-365 ± 4

* * *

CC(C)c1ccc[nH]1.[SiH4]
CC(C)C1([SiH3])C=CCN1	164 ± 3	13 ± 3  (addition)
CC(C)[C@@H]1C=C[C@@H]([SiH3])N1	165 ± 3	6 ± 3  (addition)
CC(C[SiH3])c1ccc[nH]1.[H][H]	336 ± 3	27 ± 3

* * *

C[C@@]12C[C@@H](C[C@H]1F)C2=O
C=CCC(F)C(C)=C=O	167 ± 3	56 ± 3
C=C(C)C(F)CC=C=O	178 ± 3	50 ± 3
C[C@]12C=C[C@H](C1)C2=O.F	267 ± 3	97 ± 3  (loss of hydrogen fluoride)

* * *

O=C(CC1CO1)SCBr
O=C(/C=C\CO)SCBr	231 ± 3	-49 ± 3
O=CCCC(=O)SCBr	254 ± 9	-97 ± 3
CC(=O)CC(=O)SCBr	256 ± 9	-116 ± 3
O=C1C[C@@H](CO)[C@@H](Br)S1	292 ± 9	-138 ± 3
O/C(=C/C1CO1)SCBr	296 ± 3	74 ± 3  ([1,3] hydrogen shift)